[R]C1C(=O)NC(=O)C1C#N ([1,3] hydrogen shift): calculated barriers for 5 substituents R (gas phase, no zero-point energy; closed-shell steps only; lowest routes found; machine-learned potential, ±0.8 kcal/mol)

R = ethyl: CC[C@@H]1C(=O)NC(=O)[C@@H]1C#N → CC[C@@H]1C(O)=NC(=O)[C@@H]1C#N

| R | barrier (kcal/mol) | reaction energy (kcal/mol) |
|---|---|---|
| isopropenyl | 53.7 | +14.6 |
| H | 54.0 | +14.9 |
| ethyl | 54.3 | +15.5 |
| aminomethyl | 54.4 | +15.8 |
| methoxymethyl | 58.9 | +17.2 |